Computed reactions, easiest found (gas phase, no zero-point energy; products apart; closed-shell steps only)

product, barrier, reaction energy (kJ/mol)

# C[C@@H]1C=C[C@](C)(F)[C@@H]1C
C=C1C=C[C@@H](C)[C@H]1C.F	235 ± 3	+59 ± 3
C[C@@H]1C[C@@H]2C[C@H]1[C@@]2(C)F	332 ± 9	+58 ± 3
C.CC1=CC=C(F)C1C	336 ± 3	+86 ± 3